Lowest calculated barriers found (gas phase, no zero-point energy; relative to separate molecules; closed-shell steps only; ±0.8 kcal/mol)

Start: C=C=CBC=O.CCC(C)N=O

| product | barrier (kcal/mol) | reaction energy (kcal/mol) |
|---|---|---|
| CC/C(C)=N\O/C(C)=C/BC=O | 28.9 | -53.4 |

Start: OB(O)/C=C/c1ccc(F)cc1

| product | barrier (kcal/mol) | reaction energy (kcal/mol) |
|---|---|---|
| OB1OC1Cc1ccc(F)cc1 | 77.8 | 34.4 |
| OB1OC1/C=C1/C=CC(F)=CC1 | 107.9 | 63.1 |